Calculated barriers for different R in [R]CNOC(C)=O (loss of acetic acid) (electronic energies, gas phase; products apart; closed-shell steps only; lowest routes found; ±3 kJ/mol)

R = tert-butyl: CC(=O)ONCC(C)(C)C → CC(=O)O.CC(C)(C)C=N

R,barrier relative to R = H / kJ/mol,reaction energy / kJ/mol
trimethylsilyl,-31,-79
formyl,-28,-97
dihydroxyboryl,-23,-92
carboxy,-22,-91
silyl,-21,-80
acetyl,-17,-97
methylsulfinyl,-13,-103
carbamoyl,-13,-96
dimethylphosphino,-13,-93
cyano,-11,-91
isopropenyl,-9,-116
methoxy,-6,-153
2-thienyl,-5,-109
cyclopropyl,-4,-104
tert-butyl,-4,-101
4-chlorophenyl,-4,-109
allyl,-4,-99
ethyl,-2,-100
propynyl,-2,-102
trifluoromethyl,-2,-80
isopropyl,-2,-100
benzyl,-2,-98
difluoromethyl,-1,-88
methyl,-1,-100
fluoromethyl,-1,-94
H,0,-82
vinyl,0,-112
2-furyl,0,-106
aminomethyl,1,-99
propargyl,1,-98
hydroxymethyl,1,-102
amino,1,-139
methylthio,2,-111
methoxymethyl,2,-93
2-hydroxyethyl,2,-104
chloromethyl,3,-94
mercapto,4,-105
oxiranyl,4,-97
carboxymethyl,4,-98
2-oxopropyl,6,-95
bromo,7,-96
chloro,8,-101
fluoro,12,-114
trifluoromethoxy,14,-107
(R = H: 183 kJ/mol)